Isomers, calculated energies in kJ/mol (gas phase, no zero-point energy; best shapes found)

CC(O)C(=N)N(C)C < C/C=C(/NO)N(C)C < C/C=C(/[N-]O)[NH+](C)C
0, 202 ± 2, 341 ± 2

---

N/C(C(=O)F)=C(/F)Br < O=C(F)[C@H]1N[C@]1(F)Br < [O-]/C(F)=C1\[NH2+]C1(F)Br < O/C(F)=C1\NC1(F)Br
0, 56 ± 2, 197 ± 2, 205 ± 2

---

CC(CC#N)N=C=O < CC(C#N)CN=C=O < C=C(C)/N=C(\O)C#N < CC1CN1C(=O)C#N ≈ C=CC/N=C(\O)C#N
0, 9 ± 2, 106 ± 2, 138 ± 2, 138 ± 2

---

C=CC[SiH2]F < FC1CC[SiH2]1 < C=C[SiH2]CF < FCC1C[SiH2]1
0, 213 ± 2, 221 ± 2, 253 ± 1

---

B1OCNO1 < BO/C=N/O < BOCN=O
0, 190 ± 1, 244 ± 1

---

C=C[C@H]1[SiH2]O[C@@H](F)[C@H]1C < C=C[C@@H]([SiH3])[C@H](C)C(=O)F < C[C@H]1[C@H]([SiH3])C=CO[C@H]1F < C/C(=C/F)C([SiH3])CC=O
0, 110 ± 3, 128 ± 3, 179 ± 3

---

N#CCBr < BrC1C=N1 < BrC1=NC1 < C=C=NBr
0, 166 ± 1, 168 ± 1, 169 ± 1

---

C[C@H]1CC(=O)[C@@H](C)NO1 < C=C1O[C@H](C)ON[C@@H]1C < C=CONC(C)C(C)=O < C=COC(=C)C(C)NO
0, 57 ± 3, 74 ± 3, 133 ± 3

---

C=CCNC(=S)Cl < C=CC/N=C(/S)Cl < SC1=NCC1CCl < C=CC/N=C\SCl < S[C@]1(Cl)C[C@H]2CN21
0, 43 ± 2, 54 ± 2, 76 ± 2, 137 ± 2

---

COC(=O)C1=CNCC1 < C=C/C(=C\N)C(=O)OC < COC(=O)C1(C=N)CC1 < COCCC(=C=O)C=N
0, 32 ± 3, 66 ± 3, 144 ± 3